Computed barriers for different R in [R]C1=CC(=O)C=CC1=O with hydrogen fluoride (addition) (electronic energies, gas phase; relative to separate molecules; closed-shell steps only; lowest routes found; machine-learned potential, ±0.8 kcal/mol)

R = fluoromethyl: F.O=C1C=CC(=O)C(CF)=C1 → O=C1CC(F)C(=O)C=C1CF

barrier, kcal/mol
F.O=C1C=CC(=O)C(C2CC2)=C1 → O=C1CC(F)C(=O)C=C1C1CC1: 52.8
CP(C)C1=CC(=O)C=CC1=O.F → CP(C)C1=CC(=O)C(F)CC1=O: 52.8
F.O=C1C=CC(=O)C(CCl)=C1 → O=C1CC(F)C(=O)C=C1CCl: 52.9
F.O=C1C=CC(=O)C(CF)=C1 → O=C1CC(F)C(=O)C=C1CF: 55.6
CSC1=CC(=O)C=CC1=O.F → CSC1=CC(=O)C(F)CC1=O: 56.2